[1,3] shift of a group: 10 computed examples (electronic energies, gas phase; closed-shell steps only)

barrier in kcal/mol
C=NC1=C2OCC(O1)SO2>>C=N[C@]12O[C@H](COC1=O)S2  3 ± 2
C=CC1=CN1OC>>C=CC1=NC1OC  21 ± 1
CCC(C=C=S)OC>>CC/C=C/C(=S)OC  42 ± 1
CNC(=S)OCO>>CNC(=O)SCO  46 ± 1
CNC(=S)O/C(Br)=N/CBr>>C=NC(Br)(Br)OC(=S)NC  48 ± 1
C=C(C(F)=S)N(S)CBr>>FCC(=C=S)N(S)CBr  66 ± 1
CSC(=O)C(N)=O>>COC(=S)C(N)=O  67 ± 1
C=C(OC)C(=C)SCC>>C=C(OC)C(=S)CCC  73 ± 2
CCO[SiH2]SC>>CC[S+](C)[SiH2][O-]  75 ± 1
CO/C(=C\Cl)CCNN>>CC(Cl)C(=O)CCNN  79 ± 1